Loss of ethane: 6 computed examples (gas phase, no zero-point energy; closed-shell steps only; ±3 kJ/mol)

barrier in kJ/mol
CCC/C=N\CS>>C=C/N=C/S.CC  320
CCC(C=O)(CC)CO>>CC.CCC(=C=O)CO  340
CCC(=O)/C=C(/C)CF>>C/C(C=C=O)=C\F.CC  349
CCC(C)(NC)C(C)=N>>C/N=C(\C)C(C)=N.CC  420
CCC1(N)CCN(C)CO1>>CC.CN1CC=C(N)OC1  424
C=N/N=C\C(C)(N)CC>>C=N/N=C\C(C)=N.CC  438